Computed reactions, easiest found (gas phase, no zero-point energy; relative to separate molecules; products apart, ions in contact; closed-shell steps only; machine-learned potential)

product, reaction energy, barrier (kcal/mol)

From CP/C(N)=C(\C)NO
CPC(=N)C(C)=N.O	-28.2 ± 0.6	22.5 ± 0.6
C/P=C(\N)C(C)NO	-3.3 ± 0.6	64.4 ± 0.6
C=C(N)C(=N)PC.O	-24.1 ± 0.6	74.6 ± 0.6
C.C=C(NO)C(N)=P	17.5 ± 0.6	75.7 ± 2.1
From CC1=CC1(N)CC(=O)Br
C=C=O.CC1=CC1=[NH2+].[Br-]	20.1 ± 0.7	36.0 ± 0.6
C=C(Br)OC1C(C)=C1N	21.2 ± 0.6	39.4 ± 0.6
C=C1[C@H]2O[C@H](Br)C[C@@]12N	6.1 ± 0.6	63.1 ± 0.7
From CC[C@](C)(C=O)[C@H](C)F
C/C=C(\C)CC.O=CF	11.7 ± 0.6	56.4 ± 0.6
C=CC(C)(C=O)CC.F	16.3 ± 0.6	59.3 ± 0.6
CC[C@@H](C)[C@H](C)F.[C-]#[O+]	0.0 ± 0.6	82.0 ± 0.6
From C=C1N=CC(Cl)=N1.O/C=C1/CCS1
OC(Cc1ncc(Cl)[nH]1)C1=CCS1	-35.9 ± 0.9	13.0 ± 1.0
C[C@]1([C@@H](O)C2=CCS2)N=CC(Cl)=N1	-23.1 ± 0.9	22.6 ± 0.9
C=C1N=CC(Cl)[N-]1.O=CC1=[S+]CC1	32.1 ± 2.2	43.2 ± 2.2